Loss of formaldehyde, calculated (gas phase, no zero-point energy; products apart; closed-shell steps only; machine-learned potential, ±0.6 kcal/mol)

barrier, reaction energy in kcal/mol
CCNC(=S)CCO | C=O.CCNC(C)=S | 93 | +21
COCO[C@@]1(C)O[C@@]1(O)SC | C=O.CO[C@@]1(C)O[C@@]1(O)SC | 82 | +17
CCC(N)(C=O)C(C)C | C=O.CCC(N)=C(C)C | 65 | +26
C=CC(C#CCl)(CC)OC | C=CC(=C=CCl)CC.C=O | 45 | 0
C/C(OCO)=C(\O)CS | C=O.CC(=O)C(O)CS | 36 | +5
COC(C)(Cl)C(=O)S | C/C(Cl)=C(\O)S.C=O | 67 | +31